Computed reactions and their energies (gas phase, no zero-point energy; products apart; machine-learned potential, ±0.4 kcal/mol)

C(#C[C:4]#C[O:3][CH:2]=[CH2:1])C1CC1 → C(=[O:3])=[CH:4]C#CC1CC1.[CH:1]#[CH:2] (loss of acetylene): broken C1–H5, C2–O3; formed C4–H5; energy change +3.9 kcal/mol

C=COC#CC#C[CH:1]1[CH2:2][CH2:3]1 → C=COC#CC#C[C:1](=[CH2:2])[CH3:3] (rearrangement): broken C1–H4, C2–C3; formed C3–H4; energy change -9.7 kcal/mol